Computed reactions and their energies (electronic energies, gas phase; reactants and products apart; ±0.8 kcal/mol)

Reactant: CCC(=O)SC.NNC1=NC1
Product: CCC(O)(SC)N1C/C1=N/N
Reaction energy: -2.6 kcal/mol

Reactant: CCC(=O)SC.NNC1=NC1
Product: CC.CSC(=O)N(N)C1=NC1
Reaction energy: -4.3 kcal/mol